Easiest reactions found, calculated (gas phase, no zero-point energy; reactants and products apart; from a machine-learned potential)

# C/C=C1/[SiH2]SC1(S)SC

| product | barrier (kcal/mol) | reaction energy (kcal/mol) |
|---|---|---|
| C/C=C1/[SiH2]S[S+](C)[C-]1S | 25 ± 1 | +19 ± 1 |
| C/C=C1/[SiH2]SC1=S.CS | 39 ± 1 | +11 ± 1 |
| C=CC1=C(SC)S[SiH2]1.S | 52 ± 1 | +14 ± 1 |
| CC[C@@]12[SiH2]S[C@]1(SC)S2 | 59 ± 1 | -4 ± 1 |

* * *

# C/N=N\C.Cc1nsc(F)c1C

| product | barrier (kcal/mol) | reaction energy (kcal/mol) |
|---|---|---|
| C=C1C(C)=C(F)SN1N(C)NC | 36 ± 1 | +25 ± 1 |
| C=C1C(C)=NSC1(F)N(C)NC | 36 ± 1 | -8 ± 1 |
| C=NN(C)C1(C)NSC(F)=C1C | 44 ± 1 | +2 ± 1 |

* * *

# FC1=C[C@@H]2CO[C@]12Br

| product | barrier (kcal/mol) | reaction energy (kcal/mol) |
|---|---|---|
| FC1=C(Br)OCC=C1 | 38 ± 2 | -27 ± 1 |
| C=C/C=C(/F)C(=O)Br | 43 ± 1 | -37 ± 1 |
| FC1=C(Br)[C@H]2CO[C@@H]12 | 54 ± 2 | +2 ± 1 |
| O=CC1CC(F)=C1Br | 58 ± 1 | -21 ± 1 |
| C=O.FC1=CC=C1Br | 60 ± 1 | +48 ± 1 |
| O=C[C@H]1[C@H]2[C@H](F)[C@]21Br | 82 ± 1 | +2 ± 1 |
| OCC1=C(Br)C(F)=C1 | 115 ± 1 | +26 ± 1 |

* * *

# CC(S)/C=C/F.N#C[C-]1[S+]2OC12Cl

| product | barrier (kcal/mol) | reaction energy (kcal/mol) |
|---|---|---|
| C/C(S)=C\C(F)C(=N)[C-]1[S+]2OC12Cl | 34 ± 1 | -15 ± 1 |
| N=C=C1SO[C@@]1(Cl)C[C@H](S)/C=C/F | 90 ± 1 | +6 ± 1 |

* * *

# C/C=C/SCS.C=C(C)C1=CON1

| product | barrier (kcal/mol) | reaction energy (kcal/mol) |
|---|---|---|
| CC1=C2NO[C@@H]2[C@@H](C)[C@H](SCS)C1 | 26 ± 1 | -39 ± 1 |
| C=CC(SCS)C(C)(C)C1=CON1 | 36 ± 1 | -17 ± 1 |
| C/C=C/SCSC(C)(C)C1=CON1 | 41 ± 2 | -20 ± 1 |

* * *

# CO/C(O)=C(/O)C=O

| product | barrier (kcal/mol) | reaction energy (kcal/mol) |
|---|---|---|
| CO.O=C=C(O)C=O | 50 ± 1 | +26 ± 1 |

* * *

# CCC#CC(=C=C=O)OC

| product | barrier (kcal/mol) | reaction energy (kcal/mol) |
|---|---|---|
| CCC#CC(=O)C(C)=C=O | 53 ± 1 | -30 ± 1 |
| C=O.CCC#CC#CC=O | 58 ± 1 | +22 ± 1 |
| CC#CCC.O=C=C=C=O | 85 ± 2 | -15 ± 1 |

* * *

# [BH3-]/[NH+]=C(\C)C1CC1

| product | barrier (kcal/mol) | reaction energy (kcal/mol) |
|---|---|---|
| BNC(C)C1CC1 | 26 ± 1 | -25 ± 1 |
| [BH3-]/[NH+]=C(\C)C(=C)C | 73 ± 2 | -9 ± 1 |